Calculated relative energies of isomers, kJ/mol (gas phase, electronic energies; best shapes found; from a machine-learned potential)

CC1(C)CC1(F)C(=O)Br  0
C[C@]12CO[C@H](Br)[C@@]1(F)C2  31 ± 3
CC1(C)COC(Br)=C1F  38 ± 3
CC1(C)C=[O+][C-](Br)C1F  203 ± 9

C=C(C=O)NBr  0
OC(Br)C1=NC1  46 ± 2
OC1C/C1=N/Br  113 ± 2
C=C1C(O)N1Br  132 ± 2

CC1CCC(F)=N1  0
CC(C#N)CCF  12 ± 2
CC1CC/C1=N\F  256 ± 2
C=C(C)C(=C)NF  283 ± 2
CC1=C(NF)CC1  316 ± 2

CC(C)(C)c1cc(CCO)no1  0
CC(C)(C)[C@H]1ON=C2CCO[C@@H]21  105 ± 4
CC(C)(C)C1=CC2(CCO2)NO1  158 ± 4
CC(C)(C)C1=C=C(CCO)NO1  251 ± 4

N=C=CC(=O)C(N)=O  0
NC(=O)c1ccno1  24 ± 2
N=C(O)c1ccno1  75 ± 2

C=NCC(S)Cl  0
CN1SCC1Cl  43 ± 2
CN1CC(Cl)S1  64 ± 2
CN(Cl)CC=S  112 ± 2
C/N=[S+]/[CH-]CCl  113 ± 2
C[NH+]1C[C-](Cl)S1  296 ± 2

CC(O)(O)C(=N)[SiH2]N  0
C/C(O)=C(\NO)[SiH2]N  166 ± 2
C[C@H](O)[C@]1([SiH2]N)NO1  227 ± 2

CNC(=O)CCO  0
COCCC(N)=O  24 ± 2
NC1(O)CCOC1  63 ± 2
COCCC(=N)O  80 ± 2
COC/C=C(\N)O  121 ± 2

CC(=O)c1cc(O)on1  0
O=CCc1cc(O)on1  27 ± 3
O=C1CC(C2CO2)=NO1  101 ± 3
Oc1cc(C2CO2)no1  121 ± 3
O=C(O)/C=C1\NC12CO2  146 ± 3
O=C=C/C(=N\O)C1CO1  196 ± 3

N[C@H]1[C@@H](O)O[C@H](F)C1(F)F  0
N[C@H](C=O)C(F)(F)[C@@H](O)F  14 ± 3
N/C(=C/O)C(F)(F)C(O)F  42 ± 3